Ring opening: 6 computed examples (gas phase, electronic energies)

(reaction energy, barrier; kcal/mol)
- CC12CCNC1=C2Cl → CC1=C(Cl)[C]NCC1: -29.3 ± 0.6, 8.0 ± 0.6
- CCC1=C(N)N=C=C1 → CC/C([C]N)=C/C#N: -24.3 ± 2.1, 9.1 ± 2.1
- S=C1N2COC12Br → [S-]C1=NC[O+]=C1Br: -31.5 ± 0.6, 1.0 ± 0.5
- C=C=C(C)C1(C)C=CC1=O → C=C=C(C)/C(C)=C\C=C=O: -3.5 ± 0.4, 30.6 ± 0.4
- CC1(C)NC1(C)CF → CC(C)=[NH+][C-](C)CF: 23.5 ± 0.6, 46.2 ± 0.6
- CC(=S)C1(C)NN1 → C/C([S-])=C(\C)[NH+]=N: -9.0 ± 0.5, 38.4 ± 2.1